Calculated reactions, lowest barriers found (gas phase, electronic energies; relative to separate molecules; products apart, ions in contact; closed-shell steps only)

reactant: CCC(N)CC#CO
product: C=C=CO.CCC=N
barrier: 2.16 ± 0.02 eV
reaction energy: 0.60 ± 0.03 eV

reactant: CCC(N)CC#CO
product: C/C=C\N.C=C=CO
barrier: 2.48 ± 0.02 eV
reaction energy: 0.68 ± 0.02 eV

reactant: CCC(N)CC#CO
product: CCC(N)CC=C=O
barrier: 2.66 ± 0.02 eV
reaction energy: -1.25 ± 0.02 eV

reactant: CCC(N)CC#CO
product: C[C@@H]1C(O)=CC[C@H]1N
barrier: 2.80 ± 0.09 eV
reaction energy: -1.73 ± 0.02 eV

---

reactant: N#CC(N)=S.O=CCB(O)S
product: N=C(O/C=C/B(O)S)C(N)=S
barrier: 1.32 ± 0.03 eV
reaction energy: -0.43 ± 0.03 eV

reactant: N#CC(N)=S.O=CCB(O)S
product: N=C=C(N)SSB(O)CC=O
barrier: 2.16 ± 0.03 eV
reaction energy: 0.54 ± 0.03 eV

reactant: N#CC(N)=S.O=CCB(O)S
product: NC(=S)/C(CC=O)=N/B(O)S
barrier: 2.18 ± 0.03 eV
reaction energy: -1.41 ± 0.03 eV

reactant: N#CC(N)=S.O=CCB(O)S
product: NC(S)=C=NC(=O)CB(O)S
barrier: 2.63 ± 0.03 eV
reaction energy: 0.48 ± 0.03 eV

reactant: N#CC(N)=S.O=CCB(O)S
product: NC(=S)/C=N/C(=O)CB(O)S
barrier: 2.74 ± 0.03 eV
reaction energy: -0.92 ± 0.03 eV

---

reactant: N=C1O[SiH2]C=C1Br
product: N#C/C(Br)=C\[SiH2]O
barrier: 2.73 ± 0.02 eV
reaction energy: 0.15 ± 0.02 eV

reactant: N=C1O[SiH2]C=C1Br
product: Nc1o[siH]cc1Br
barrier: 3.36 ± 0.02 eV
reaction energy: 0.89 ± 0.02 eV

reactant: N=C1O[SiH2]C=C1Br
product: N#CO[SiH2]/C=C/Br
barrier: 4.15 ± 0.02 eV
reaction energy: 0.81 ± 0.02 eV

---

reactant: CC[C@@](Cl)(C(O)=S)[C@@H](C)O
product: CC[C@@](Cl)(C(=O)S)[C@@H](C)O
barrier: 1.19 ± 0.03 eV
reaction energy: -0.23 ± 0.03 eV

reactant: CC[C@@](Cl)(C(O)=S)[C@@H](C)O
product: CC[C@]1(Cl)[C@@H](C)O[C@@]1(O)S
barrier: 1.96 ± 0.03 eV
reaction energy: 0.58 ± 0.03 eV

reactant: CC[C@@](Cl)(C(O)=S)[C@@H](C)O
product: C/C=C(\Cl)CC.O.O=C=S
barrier: 2.32 ± 0.03 eV
reaction energy: 0.02 ± 0.03 eV

reactant: CC[C@@](Cl)(C(O)=S)[C@@H](C)O
product: CC/C(C(O)=S)=C(/C)O.Cl
barrier: 3.00 ± 0.03 eV
reaction energy: 0.33 ± 0.03 eV

reactant: CC[C@@](Cl)(C(O)=S)[C@@H](C)O
product: C=CC(Cl)(CC)C(O)=S.O
barrier: 3.17 ± 0.03 eV
reaction energy: 0.75 ± 0.03 eV

reactant: CC[C@@](Cl)(C(O)=S)[C@@H](C)O
product: CC[C@]1(Cl)[C@@H](C)OS[C@@H]1O
barrier: 4.03 ± 0.09 eV
reaction energy: 0.79 ± 0.03 eV

---

reactant: C[SiH]1CNC1.FCC1=COC1
product: C=C(CF)CO[Si]1(C)CNC1
barrier: 1.81 ± 0.03 eV
reaction energy: -3.14 ± 0.03 eV

---

reactant: CC/C(C)=C(\[SiH3])CCO
product: CC/C(C)=C1/CCO[SiH2]1.[H][H]
barrier: 1.79 ± 0.03 eV
reaction energy: -0.52 ± 0.03 eV

reactant: CC/C(C)=C(\[SiH3])CCO
product: C=C([SiH3])C(C)CC.C=O
barrier: 2.03 ± 0.03 eV
reaction energy: 0.85 ± 0.03 eV

reactant: CC/C(C)=C(\[SiH3])CCO
product: CC[C@@H](C)[C@]1([SiH3])CCO1
barrier: 2.77 ± 0.03 eV
reaction energy: 0.51 ± 0.03 eV

reactant: CC/C(C)=C(\[SiH3])CCO
product: CC[C@@]1(C)OCC[C@@H]1[SiH3]
barrier: 2.77 ± 0.03 eV
reaction energy: -0.53 ± 0.03 eV

reactant: CC/C(C)=C(\[SiH3])CCO
product: C=C([SiH3])C(=C)CC.CO
barrier: 3.28 ± 0.09 eV
reaction energy: 1.02 ± 0.03 eV

reactant: CC/C(C)=C(\[SiH3])CCO
product: C.C=C(C)C(=[SiH2])CCO
barrier: 3.59 ± 0.09 eV
reaction energy: 1.49 ± 0.03 eV

reactant: CC/C(C)=C(\[SiH3])CCO
product: C=O.CC/C(C)=C(/C)[SiH3]
barrier: 3.93 ± 0.03 eV
reaction energy: 0.82 ± 0.03 eV

---

reactant: O=C=NC1=C[C@@H]2O[C@]2(Cl)C1
product: O=C=NC1=CC(Cl)C(=O)C1
barrier: 1.09 ± 0.03 eV
reaction energy: -1.03 ± 0.03 eV

reactant: O=C=NC1=C[C@@H]2O[C@]2(Cl)C1
product: O=C=NC1=CC(O)(Cl)C=C1
barrier: 2.14 ± 0.03 eV
reaction energy: -0.46 ± 0.03 eV

reactant: O=C=NC1=C[C@@H]2O[C@]2(Cl)C1
product: O=C=NC1=CC(Cl)OC=C1
barrier: 2.90 ± 0.03 eV
reaction energy: -0.56 ± 0.03 eV

---

reactant: C=CC/C(=C/C)SS
product: C=CCC(=S)C=C.S
barrier: 2.26 ± 0.03 eV
reaction energy: 0.96 ± 0.02 eV

reactant: C=CC/C(=C/C)SS
product: C=CCC(=S)C(C)S
barrier: 2.29 ± 0.09 eV
reaction energy: 0.11 ± 0.02 eV

reactant: C=CC/C(=C/C)SS
product: C=CC/C(=C/C)[SH]=S
barrier: 2.43 ± 0.02 eV
reaction energy: 0.90 ± 0.02 eV

reactant: C=CC/C(=C/C)SS
product: C/C=C1/CCCSS1
barrier: 2.53 ± 0.09 eV
reaction energy: -0.86 ± 0.02 eV

reactant: C=CC/C(=C/C)SS
product: C=C[C@@]1(SS)C[C@H]1C
barrier: 2.58 ± 0.02 eV
reaction energy: 0.25 ± 0.02 eV

reactant: C=CC/C(=C/C)SS
product: C/C=C(\SS)C1CC1
barrier: 2.94 ± 0.02 eV
reaction energy: 0.27 ± 0.02 eV

reactant: C=CC/C(=C/C)SS
product: C=C[C@@H]1[C@@H](C)[C@@H]1SS
barrier: 3.11 ± 0.02 eV
reaction energy: 0.31 ± 0.02 eV

reactant: C=CC/C(=C/C)SS
product: C#C.C=C(CC)SS
barrier: 3.16 ± 0.02 eV
reaction energy: 1.73 ± 0.02 eV

---

reactant: C/C([O-])=C\C(=O)C[Si](C)(C)C
product: C=C([O-])C(C(C)=O)[Si](C)(C)C
barrier: 1.48 ± 0.03 eV
reaction energy: 0.72 ± 0.03 eV

---

reactant: C#CC(=O)NS.CCC(=O)SC
product: CSC(=O)C(C)C=C=C(O)NS
barrier: 2.48 ± 0.04 eV
reaction energy: -0.20 ± 0.04 eV

reactant: C#CC(=O)NS.CCC(=O)SC
product: CCC(=O)SCC=C=C(O)NS
barrier: 2.66 ± 0.04 eV
reaction energy: -0.26 ± 0.04 eV

reactant: C#CC(=O)NS.CCC(=O)SC
product: CSC(=O)CCC=C=C(O)NS
barrier: 2.76 ± 0.04 eV
reaction energy: -0.13 ± 0.04 eV

---

reactant: CCC1(N)N=N1
product: CC[C]N.N#N
barrier: 0.89 ± 0.02 eV
reaction energy: -0.83 ± 0.02 eV

---

reactant: CC#CC1(Cl)CN1C
product: C=[N+](C)[C-](Cl)C#CC
barrier: 1.62 ± 0.02 eV
reaction energy: 0.54 ± 0.02 eV

reactant: CC#CC1(Cl)CN1C
product: C=NCC(Cl)=C=CC
barrier: 1.63 ± 0.03 eV
reaction energy: -0.55 ± 0.02 eV

reactant: CC#CC1(Cl)CN1C
product: C=C=C=C1CN1C.Cl
barrier: 2.12 ± 0.03 eV
reaction energy: 1.47 ± 0.02 eV

reactant: CC#CC1(Cl)CN1C
product: C=C=C=C(Cl)CNC
barrier: 2.54 ± 0.02 eV
reaction energy: 0.00 ± 0.02 eV

reactant: CC#CC1(Cl)CN1C
product: CC#CC1=C[NH+]1C.[Cl-]
barrier: 2.69 ± 0.02 eV
reaction energy: 1.67 ± 0.02 eV

reactant: CC#CC1(Cl)CN1C
product: C=NC(C)(Cl)C#CC
barrier: 2.81 ± 0.09 eV
reaction energy: -0.74 ± 0.02 eV